Isomers, calculated energies in kJ/mol (gas phase, no zero-point energy; best shapes found; ±3 kJ/mol)

O[C@@H]1CN=C2NCN[C@@]21[SiH3]  0
C=NC1=NC[C@@H](O)[C@]1(N)[SiH3]  28
CN=C=NCC(O)C(=N)[SiH3]  73
C=N/C(=N/C)C(N)([SiH3])C=O  94
C=N/C(=N/CCO)C(=N)[SiH3]  101
CN=C=NCC(O)C(N)=[SiH2]  165

---

C/C(C=N)=N\C(=O)C=S  0
C=C1C2NN1C(=O)CS2  150
CC1=CNN1C(=O)C=S  153
C=C=CN/N=C(/O)C=S  182
CC1=CNN1C(O)=C=S  275